Calculated reactions, lowest barriers found (gas phase, electronic energies; reactants and products apart; from a machine-learned potential)

**C/C(=N/O)C1(C)CC1**
- CC/C(C)=C(\C)N=O: barrier 53 ± 1 kcal/mol, reaction energy +4 ± 1 kcal/mol
- C/C(=[NH+]/[O-])C1(C)CC1: barrier 55 ± 1 kcal/mol, reaction energy +10 ± 1 kcal/mol  ([1,2] hydrogen shift)
- C=C(NO)C1(C)CC1: barrier 67 ± 1 kcal/mol, reaction energy +13 ± 1 kcal/mol  ([1,3] hydrogen shift)
- C.CC(N=O)=C1CC1: barrier 86 ± 1 kcal/mol, reaction energy +43 ± 1 kcal/mol  (loss of methane)

* * *

**C/C=C1\CCN1.C[B-]#[O+].[C-]#[O+]**
- C/C=C1\CCN1C(=O)B(C)O: barrier 7 ± 1 kcal/mol, reaction energy -25 ± 1 kcal/mol

* * *

**C/C=C(/C)N(S)CN**
- C=N.CC/C(C)=N/S: barrier 40 ± 1 kcal/mol, reaction energy +9 ± 1 kcal/mol
- C=C/C(C)=N\CN.S: barrier 58 ± 1 kcal/mol, reaction energy +5 ± 1 kcal/mol  (loss of hydrogen sulfide)
- C/C(=N\S)C(C)CN: barrier 61 ± 2 kcal/mol, reaction energy -15 ± 1 kcal/mol  ([1,3] shift of a group)